Calculated reactions (gas phase, electronic energies; closed-shell steps only; machine-learned potential, ±9 kJ/mol)

reaction, barrier (kJ/mol)
NC1=CC(F)=C=C1>>NC1=C=CC(F)=C1  244
NC1=CC(F)=C=C1>>N=C1C=C=C(F)C1  262
NC1=CC(F)=C=C1>>NC1C#CC(F)=C1  290
NC1=CC(F)=C=C1>>N=C1C=CC(F)=C1  315